Computed reactions and barriers (gas phase, electronic energies; relative to separate molecules; ±0.5 kcal/mol)

CC(=[O:3])[OH:4].S=[C:1]=[S:2] → CC([O:3][C:1](=S)[SH:2])=[O:4] (addition): broken O4–H5; formed C1–O3, S2–H5; ΔE = 18.7 kcal/mol, barrier 32.0 kcal/mol

C[C:3](=O)[OH:4].S=[C:2]=[S:1] → C[C:3](=O)[S:1][C:2](=S)[OH:4] (two become one): broken C3–O4; formed S1–C3, C2–O4; ΔE = 10.9 kcal/mol, barrier 55.3 kcal/mol

OC([CH3:3])=[O:4].S=[C:2]=[S:1] → OC(=[CH2:3])[O:4][C:2](=S)[SH:1] (addition): broken C3–H5; formed S1–H5, C2–O4; ΔE = 36.4 kcal/mol, barrier 59.0 kcal/mol